Computed reactions, easiest found (electronic energies, gas phase; reactants and products apart; closed-shell steps only; machine-learned potential)

# C#CO/C(=C\C)C(C)(C)N

| product | barrier (kJ/mol) | reaction energy (kJ/mol) |
|---|---|---|
| C=[C-]/[O+]=C(\C=C)C(C)(C)N | 188 ± 3 | 169 ± 9 |
| C#CC(C)C(=O)C(C)(C)N | 271 ± 3 | -123 ± 3 |
| C/C=C1\O[C]CCC1(C)N | 287 ± 3 | 15 ± 3 |
| C=C1CC=C(C(C)(C)N)O1 | 288 ± 9 | -198 ± 3 |

# CC1=C(C(C)C)C(=O)N1

| product | barrier (kJ/mol) | reaction energy (kJ/mol) |
|---|---|---|
| CC(=N)C(=C=O)C(C)C | 57 ± 3 | -25 ± 3 |
| CC#CC(C)C.N=C=O | 207 ± 3 | 45 ± 3 |

# C1=CC2=CC2O1.CNOC(O)=S

| product | barrier (kJ/mol) | reaction energy (kJ/mol) |
|---|---|---|
| CNOC(=O)S[C@@H]1[C@H]2C=CO[C@H]21 | 38 ± 4 | -288 ± 4 |
| CNOC(=O)S[C@@H]1CC2=C[C@H]2O1 | 72 ± 4 | -117 ± 4 |
| CNOC(=O)S[C@@H]1CO[C@H]2C=C21 | 124 ± 4 | -106 ± 4 |

# CSC(C)(C)C

| product | barrier (kJ/mol) | reaction energy (kJ/mol) |
|---|---|---|
| C=C(C)C.CS | 288 ± 2 | 96 ± 2 |
| C=S.CC(C)C | 304 ± 9 | 114 ± 2 |
| CSCC(C)C | 387 ± 2 | 8 ± 2 |
| C.CC1(C)CS1 | 388 ± 9 | 63 ± 2 |

# CCSC(N)CF

| product | barrier (kJ/mol) | reaction energy (kJ/mol) |
|---|---|---|
| CCS.N=CCF | 211 ± 2 | 86 ± 2 |
| C=C(N)SCC.F | 274 ± 2 | 28 ± 2 |
| CCS.N/C=C\F | 318 ± 2 | 88 ± 2 |
| C=C.NC(S)CF | 326 ± 2 | 103 ± 2 |
| CCSC(F)CN | 381 ± 2 | -1 ± 2 |

# C=CCC(N)=O.S=C1CNS1

| product | barrier (kJ/mol) | reaction energy (kJ/mol) |
|---|---|---|
| C=CCC(=N)OC1(S)CNS1 | 83 ± 3 | 35 ± 3 |
| C=CCC(N)(O)N1CC(=S)S1 | 163 ± 3 | -12 ± 3 |
| NC(=O)CC1CNSC(=S)C1 | 236 ± 3 | -185 ± 3 |

# C[C@@H](N)[C@H]1CNCO1

| product | barrier (kJ/mol) | reaction energy (kJ/mol) |
|---|---|---|
| C=NC[C@@H](O)[C@@H](C)N | 256 ± 2 | 31 ± 2 |

# C#C[C@@](C)(N[C@H](C)CS)OC

| product | barrier (kJ/mol) | reaction energy (kJ/mol) |
|---|---|---|
| C=C=C(C)NC(C)CS.C=O | 218 ± 3 | 30 ± 3 |
| C=C1C[C@]1(N[C@H](C)CS)OC | 439 ± 3 | 24 ± 3 |